Isomers, calculated energies in kcal/mol (electronic energies, gas phase; best shapes found; machine-learned potential, ±0.6 kcal/mol)

C[C@H]1C[SiH2][C@@](C)(CN)C(=S)C1  0.0
CC(C)C[SiH2]C1(C)CNC1=S  7.4
C[C@H]1C[SiH2][C@@]2(C)CN[C@@]2(S)C1  12.2
C=C(CN)C(=S)CC(C)C[SiH3]  27.4

---

NC(F)(Br)N=C=S  0.0
N/C(Br)=N/C(F)=S  1.2
N=C(Br)NC(F)=S  1.8
NC1(Br)N=C(F)S1  17.6